Calculated reaction energies (electronic energies, gas phase; ±0.8 kcal/mol)

C=[C:1]=C(C)/C=C(/Cl)C[NH:2]CC → C=[C:1]1[C-](C)C=C(Cl)C[NH+:2]1CC (ring closure (ring of 6)): formed C1-N2; energy change 8 kcal/mol

C=[C:1]=C(/C=[C:3](/Cl)CNCC)[CH3:2] → C=[C:1]1/C(=C/[CH:3](Cl)CNCC)[CH2:2]1 (rearrangement): broken C2-H4; formed C1-C2, C3-H4; energy change 15 kcal/mol